Easiest reactions found, calculated (electronic energies, gas phase; from a machine-learned potential, ±0.7 kcal/mol)

# C=NC(=C)C(C)=C=CC=O
- C=NC1=C(C)/C(=C\C=O)C1: reaction energy -10.3 kcal/mol   barrier 33.5 kcal/mol
- C=C=NCC(C#CC)C=O: reaction energy 11.4 kcal/mol   barrier 44.9 kcal/mol
- C=NC(=C)C(=C)/C=C\C=O: reaction energy -8.2 kcal/mol   barrier 66.8 kcal/mol